Ring closure (ring of 5): 6 computed examples (electronic energies, gas phase)

reaction energy, barrier in kcal/mol
C=CNC(=C=O)S/C(C)=C/F>>C/C(=C\F)SC1=C([O-])CC=[NH+]1  -10 ± 1  15 ± 1
C=NC(O)=C=NC=S>>OC1=NCN(C=S)[C]1  -15 ± 1  19 ± 1
CC(=S)OCCN>>CC1([S-])[NH2+]CCO1  19 ± 1  20 ± 1
O=C=C1NC=CCCO1>>[O-]C1=C2[NH+]=CC1CCO2  32 ± 2  44 ± 1
C=C(/C(O)=N/C)C(C)(C)PO>>C=C1[C-](O)[N+](C)=[PH](O)C1(C)C  44 ± 1  45 ± 1
NCC(=O)O/C(Cl)=C(/F)Br>>NCC1=[O+][C-](Cl)C(F)(Br)O1  44 ± 1  52 ± 1